Computed reactions and their energies (electronic energies, gas phase; products apart; ±3 kJ/mol)

# CC(=O)[C@]1(C#N)CC[C@H]1C
  C=C(C#N)C(C)=O.C=CC   reaction energy 96 kJ/mol
  C=C(O)[C@]1(C#N)CC[C@H]1C   reaction energy 52 kJ/mol